Loss of ethane, calculated (electronic energies, gas phase; products apart; closed-shell steps only; ±0.6 kcal/mol)

(barrier, reaction energy; kcal/mol)
C[BH2-][O+](C)CCCl | BOCCCl.CC | 79.8 | -29.1
CCC1(O)CO[SiH2]C1 | CC.O=C1CO[SiH2]C1 | 87.9 | 12.2
CCC1(O)CNSCS1 | CC.O=C1CNSCS1 | 96.1 | 12.6
CCCN/C=C/N | C=N/C=C/N.CC | 102.8 | 14.7
CCC(C)(O)NSC | CC.CS/N=C(\C)O | 96.8 | 9.1